[1,2] shift of a group, calculated (gas phase, no zero-point energy; closed-shell steps only; from a machine-learned potential, ±0.6 kcal/mol)

reaction energy in kcal/mol
O=NC1(OC(=O)F)CC1 | O=C(F)OC1=[N+]([O-])CC1 | -3
C=C(C(C)(C)C)C(C)(Cl)PC | C=C(C(C)=[PH](C)Cl)C(C)(C)C | 2
C=C[B-]1(C#[O+])SC1(F)Cl | C=CC(=O)B1SC1(F)Cl | 13
NN(S)S/N=C(\O)CO | N/N=S(S)/N=C(\O)CO | 2
C=CP(F)C(N)OC | C=CP(N)(F)=COC | 10
C[Si@](S)(Cl)[C@@]1(S)C[C@H](N)C1 | C[Si](S)(Cl)[SH+][C-]1CC(N)C1 | 60
C#CCC1=C([O-])NC(=O)C1SC | C#CCC1(SC)C=C([O-])NC1=O | 2